Loss of methanethiol, calculated reaction energy and barrier (electronic energies, gas phase; products apart; closed-shell steps only)

reaction energy, barrier in kcal/mol
CSC(O)CO → CS.O=CCO: +14.8 ± 0.4, 48.1 ± 0.4
CSC(=O)NN → CS.NN=C=O: +29.7 ± 0.4, 53.3 ± 0.4
CSC(C)B(C)O → C=CB(C)O.CS: +24.4 ± 0.5, 70.7 ± 0.5
CSC(C)P(C)C=O → C=CP(C)C=O.CS: +24.3 ± 0.6, 70.8 ± 2.1
CCC(CC)SSC → CCC(=S)CC.CS: +24.6 ± 0.6, 72.7 ± 2.1
CC/C(N)=N/C(C)CSC → C=C(C)/N=C(\N)CC.CS: +18.6 ± 0.7, 78.7 ± 2.2